Isomers by computed energy, kcal/mol (gas phase, electronic energies; best shapes found; machine-learned potential)

| isomer | energy |
|---|---|
| C[C@]12CS[C@H](CS1)O2 | 0.0 |
| C[C@H]1O[C@H]2CS[C@@H]1S2 | 5.8 ± 0.6 |
| CC(O)C1SC=CS1 | 6.8 ± 0.6 |
| C=C[C@@H]1SC[C@H](O)S1 | 11.9 ± 0.6 |
| C[C@H]1OC=CS[C@@H]1S | 15.5 ± 0.6 |
| CC1=[O+][CH-]CSC1S | 61.4 ± 0.6 |
| C=COC1C[SH+][CH-]S1 | 75.2 ± 0.6 |

---

| isomer | energy |
|---|---|
| C#CC(=C)CC | 0.0 |
| C#CC(C)C=C | 3.9 ± 0.2 |
| C#CCCC=C | 4.1 ± 0.2 |
| C#CC1CCC1 | 7.1 ± 0.2 |
| C#CCC1CC1 | 9.8 ± 0.2 |
| C=C1[C@@H]2CC[C@H]12 | 13.6 ± 0.2 |

---

| isomer | energy |
|---|---|
| C=CCC(C#CC#N)N[SiH3] | 0.0 |
| C[C@H]1C[C@@H](C#CC#N)N1[SiH3] | 4.0 ± 0.7 |
| CC(CC=C=CC#N)N=[SiH2] | 14.0 ± 0.7 |
| C[C@H]1C[C@H]2C#C[C]N[SiH2]N12 | 59.2 ± 0.7 |

---

| isomer | energy |
|---|---|
| C=C(Cl)CC | 0.0 |
| C=CC(C)Cl | 1.0 ± 0.3 |
| CC/C=C/Cl | 2.4 ± 0.3 |
| C=CCCCl | 2.9 ± 0.3 |
| ClC1CCC1 | 4.7 ± 0.3 |
| ClCC1CC1 | 8.2 ± 0.3 |